Calculated reaction path (electronic energies, gas phase; machine-learned potential, ±0.03 eV)

CC1=C2CSN=C2OO1 → C/C([O-])=C1\C[S+]=NC1=O (ring opening)

Reactant (Å):
C 1.714 0.588 1.187
C 0.819 -0.272 0.380
C -0.329 -0.091 -0.274
C -1.356 0.938 -0.601
S -2.556 -0.057 -1.623
N -1.711 -1.555 -1.546
C -0.665 -1.360 -0.852
O 0.285 -2.290 -0.546
O 1.264 -1.570 0.271
H 1.297 1.590 1.245
H 1.819 0.187 2.194
H 2.703 0.638 0.736
H -0.966 1.760 -1.197
H -1.864 1.331 0.277

Transition state (Å), 0.35 eV above it:
C 1.782 0.714 0.900
C 0.825 -0.339 0.455
C -0.434 -0.222 -0.023
C -1.408 0.845 -0.370
S -2.479 -0.028 -1.607
N -1.620 -1.478 -1.652
C -0.715 -1.448 -0.714
O 0.088 -2.439 -0.400
O 1.324 -1.572 0.411
H 1.318 1.692 0.802
H 2.070 0.558 1.938
H 2.680 0.672 0.287
H -0.953 1.716 -0.842
H -2.024 1.166 0.467

Product (Å), at -1.17 eV:
C 1.354 0.967 1.164
C 0.895 -0.411 0.744
C -0.180 -0.490 -0.254
C -0.936 0.684 -0.690
S -2.179 0.039 -1.821
N -1.742 -1.482 -1.745
C -0.616 -1.747 -0.886
O -0.158 -2.853 -0.770
O 1.386 -1.418 1.220
H 0.537 1.524 1.622
H 2.163 0.862 1.879
H 1.701 1.537 0.301
H -0.330 1.418 -1.234
H -1.446 1.209 0.122

Bond lengths, start to saddle to product (Å; atoms in order): O8–O9 1.46, 1.71, 2.90


C=C1O[C@@H](OC)N[C@@H]1C → C=C(O)C(C)/N=C\OC

Reactant (Å):
C 1.526 -0.143 -1.819
C 0.620 0.005 -0.859
O -0.606 -0.606 -0.902
C -1.285 -0.297 0.328
O -1.067 -1.301 1.256
C -1.587 -2.553 0.841
N -0.712 0.909 0.835
C 0.694 0.833 0.407
C 1.321 2.198 0.239
H 1.341 -0.783 -2.667
H 2.466 0.380 -1.752
H -2.345 -0.202 0.084
H -1.417 -3.244 1.659
H -1.084 -2.910 -0.057
H -2.660 -2.479 0.647
H -1.153 1.690 0.364
H 1.238 0.268 1.166
H 0.787 2.777 -0.515
H 1.306 2.741 1.182
H 2.356 2.101 -0.084

Transition state (Å), 1.93 eV above it:
C 1.773 -0.404 -1.769
C 0.611 0.201 -1.396
O -0.489 0.372 -2.019
C -1.408 -0.285 0.761
O -0.740 -1.300 1.215
C -1.460 -2.537 1.368
N -0.803 0.792 0.422
C 0.622 0.830 0.031
C 1.076 2.275 0.028
H 1.901 -0.773 -2.775
H 2.596 -0.483 -1.072
H -2.488 -0.345 0.688
H -0.982 -3.066 2.182
H -1.373 -3.097 0.443
H -2.504 -2.342 1.605
H -1.368 1.425 -0.133
H 1.181 0.229 0.744
H 0.514 2.835 -0.721
H 0.954 2.750 1.003
H 2.125 2.307 -0.252

Product (Å), at 0.22 eV:
C 1.897 0.030 -2.502
C 0.747 0.417 -1.952
O -0.227 1.018 -2.685
C -1.419 -0.559 0.659
O -0.632 -1.009 1.659
C -1.313 -1.775 2.649
N -0.994 0.058 -0.354
C 0.441 0.304 -0.478
C 0.786 1.607 0.246
H 2.084 0.172 -3.555
H 2.661 -0.419 -1.888
H -2.482 -0.753 0.778
H -0.594 -1.964 3.438
H -1.657 -2.722 2.234
H -2.158 -1.220 3.056
H -1.036 0.936 -2.160
H 1.025 -0.512 -0.053
H 0.222 2.433 -0.183
H 0.542 1.524 1.305
H 1.847 1.817 0.140

Bond lengths, start to saddle to product (Å; atoms in order): O3–C4 1.44, 3.00, 3.89; N7–H16 1.01, 1.01, 2.01; O3–H16 2.68, 2.33, 0.97


C[C@]1(F)C[C@]1(C)F → C=C(C)C(C)(F)F

Reactant (Å):
C 0.569 1.397 1.262
C 0.414 0.084 0.571
F 0.408 -0.971 1.454
C 1.048 -0.194 -0.764
C -0.446 -0.091 -0.630
C -1.344 -1.268 -0.812
F -1.004 1.065 -1.125
H 0.532 2.206 0.539
H -0.235 1.539 1.982
H 1.522 1.431 1.786
H 1.565 0.628 -1.236
H 1.456 -1.180 -0.930
H -0.873 -2.164 -0.419
H -2.283 -1.110 -0.285
H -1.552 -1.411 -1.871

Transition state (Å), 2.45 eV above it:
C 0.533 1.520 1.224
C -0.054 0.235 0.813
F -0.577 -0.439 1.808
C 0.989 -0.093 -1.228
C -0.157 -0.325 -0.471
C -0.929 -1.600 -0.647
F -1.488 0.864 -0.808
H 0.907 2.073 0.373
H -0.265 2.096 1.691
H 1.316 1.362 1.966
H 1.623 0.761 -1.056
H 1.245 -0.765 -2.033
H -0.368 -2.451 -0.263
H -1.884 -1.532 -0.137
H -1.114 -1.745 -1.707

Product (Å), at -0.75 eV:
C 0.465 1.571 1.067
C -0.392 0.392 0.704
F -0.469 -0.437 1.795
C 1.053 -0.125 -1.239
C 0.000 -0.441 -0.487
C -0.877 -1.626 -0.751
F -1.677 0.836 0.503
H 0.484 2.289 0.252
H 0.031 2.039 1.947
H 1.475 1.245 1.295
H 1.677 0.730 -1.028
H 1.315 -0.729 -2.095
H -0.861 -2.310 0.096
H -1.910 -1.315 -0.898
H -0.540 -2.157 -1.639

Bond lengths, start to saddle to product (Å; atoms in order): C2–C4 1.50, 2.31, 2.48; C5–F7 1.38, 1.82, 2.33; C2–F7 2.42, 2.25, 1.37